Computed reactions and their energies (gas phase, electronic energies; from a machine-learned potential, ±2 kJ/mol)

Start: C[C@]1(Cl)P2[C@@H](O)[C@]21Cl
→ C[C@]1(Cl)P=C1[C@@H](O)Cl: ΔE = 13 kJ/mol
→ C/C(Cl)=C(Cl)/P=C/O: ΔE = -14 kJ/mol
→ C/C(Cl)=C1/C(O)P1Cl: ΔE = -51 kJ/mol